Lowest calculated barriers found (electronic energies, gas phase; relative to separate molecules; closed-shell steps only; ±0.8 kcal/mol)

Reactions of CC=C1CSC1.COCNN
  COCN(N)C(C)C1CSC1   activation energy 54.4 kcal/mol; ΔE -19.6 kcal/mol  (addition)